Calculated relative energies of isomers, kcal/mol (electronic energies, gas phase; best shapes found; from a machine-learned potential, ±0.6 kcal/mol)

C=C(C)C(=C)C#N  0.0
CC1=C(C#N)CC1  6.0
C=C1CCC1=C=N  35.5
CC1=CCC1=C=N  36.5

C=C1CNCCC1F  0.0
C=C(C)C(F)CC=N  6.7
C[C@]12CN1CC[C@@H]2F  7.4
C[C@]12CNC[C@H]1[C@@H]2F  11.5
C=NCC(=C)C(C)F  14.9
C=CC(F)C(=C)CN  15.9
C=CC(F)CCN=C  17.6

C=C(CC)C(Cl)CC  0.0
C/C=C(/Cl)CCCC  0.5
CC/C=C\C(Cl)CC  1.4
CC[C@H]1C[C@]1(Cl)CC  6.5

CC1(O)CC(=O)CO1  0.0
C=C(O)COC(C)=O  2.2
CC(=O)CC(=O)CO  4.3
CC1(O)C=C(O)CO1  12.3
C=C(O)CC(=O)CO  14.5
CC1(O)CC(O)=CO1  14.7